Calculated relative energies of isomers, kcal/mol (gas phase, no zero-point energy; best shapes found; ±0.7 kcal/mol)

CCC=C=C(F)OC(C)S  0.0
CC[C@@H](C#CF)O[C@H](C)S  18.0
CCC(C#CF)OCCS  20.1

---

CCC/N=N/C=O  0.0
CCC/N=N\C=O  8.3
CCCN1N=CO1  39.2

---

C=C1C=[N+]([O-])C(C)(NC)S1  0.0
C=C(/C=[NH+]\[O-])SC(=C)NC  19.4
C=C(CN=O)SC(=C)NC  28.9

---

C/C=C(\CC)C(N)CC  0.0
CC[C@@H](N)C1[C@@H](C)[C@@H]1C  5.2
CCC1NC1(CC)CC  6.6

---

CC1=CC(SC=S)C=C(N)C1  0.0
CC1CC(=N)/C(=C/SC=S)C1  2.1
C=C1CC(N)=CC(SC=S)C1  3.7
C=C(C)CC(N)=C=CSC=S  36.8
C=C(C)CC(C#CN)SC=S  43.9

---

O=c1c(CF)cn([SiH3])sc1=S  0.0
O=c1c(CF)c([SiH3])[nH]sc1=S  13.3
N=C([SiH3])C1(CF)SC(=S)C1=O  20.9
OC1=C(CF)C(=[SiH2])NSC1=S  35.1